Computed reactions, easiest found (gas phase, no zero-point energy; relative to separate molecules; products apart, ions in contact)

**C[C@H]1PO[C@H]1O**
→ CC(C=O)PO: Ea = 34 ± 1 kcal/mol, ΔE -13 ± 1 kcal/mol
→ C/C=C\O.O=P: Ea = 37 ± 1 kcal/mol, ΔE +25 ± 1 kcal/mol
→ CCPOC=O: Ea = 78 ± 1 kcal/mol, ΔE -17 ± 1 kcal/mol

**C=C1C/C(=C/C)OCN1**
→ C=NC(=C)CC(=O)CC: Ea = 48 ± 1 kcal/mol, ΔE 0 ± 1 kcal/mol
→ C=C1CC(=O)C(C)CN1: Ea = 55 ± 1 kcal/mol, ΔE -19 ± 1 kcal/mol
→ C=NC(=C)C/C(O)=C/C: Ea = 55 ± 1 kcal/mol, ΔE +8 ± 1 kcal/mol
→ C[C@H]1C[C@@]23C[C@]12OCN3: Ea = 80 ± 2 kcal/mol, ΔE +37 ± 1 kcal/mol
→ C[C@H]1C[C@@]2(CN2)CC1=O: Ea = 80 ± 2 kcal/mol, ΔE -7 ± 1 kcal/mol
→ C=O.CC=C1CC(=N)C1: Ea = 99 ± 1 kcal/mol, ΔE +33 ± 1 kcal/mol

**C/C(Cl)=C(/CN)N=C=O**
→ CC1(Cl)C(=O)N=C1CN: Ea = 45 ± 1 kcal/mol, ΔE +18 ± 1 kcal/mol
→ C=C(Cl)/C(CN)=N\C=O: Ea = 51 ± 1 kcal/mol, ΔE +22 ± 1 kcal/mol
→ CC(Cl)C1=NC(=O)NC1: Ea = 70 ± 1 kcal/mol, ΔE -16 ± 1 kcal/mol
→ C=C=C(CN)N=C=O.Cl: Ea = 77 ± 1 kcal/mol, ΔE +36 ± 1 kcal/mol
→ C=CC(Cl)(CN)N=C=O: Ea = 80 ± 1 kcal/mol, ΔE +4 ± 1 kcal/mol
→ C=N.CC(Cl)=C=NC=O: Ea = 83 ± 1 kcal/mol, ΔE +58 ± 1 kcal/mol
→ C[C@H](Cl)[C@@]1(N=C=O)CN1: Ea = 83 ± 1 kcal/mol, ΔE +12 ± 1 kcal/mol

**C#CC(O)(Cl)CC**
→ C#CC(=O)CC.Cl: Ea = 34 ± 1 kcal/mol, ΔE +6 ± 1 kcal/mol
→ C#C/C(O)=C/C.Cl: Ea = 42 ± 1 kcal/mol, ΔE +14 ± 1 kcal/mol
→ CCC(O)=C=CCl: Ea = 43 ± 1 kcal/mol, ΔE -1 ± 1 kcal/mol
→ C=C.C=C=C(O)Cl: Ea = 63 ± 1 kcal/mol, ΔE +31 ± 1 kcal/mol
→ CCC(Cl)=C=CO: Ea = 69 ± 1 kcal/mol, ΔE 0 ± 1 kcal/mol
→ C#CC(C)(O)CCl: Ea = 73 ± 1 kcal/mol, ΔE 0 ± 1 kcal/mol
→ C#C.CCC(=O)Cl: Ea = 80 ± 1 kcal/mol, ΔE +6 ± 1 kcal/mol
→ C#CC(=O)Cl.CC: Ea = 92 ± 1 kcal/mol, ΔE +12 ± 1 kcal/mol

**BrC=C=C1CN1.OC1=C(F)N2CN12**
→ Br/C=C\C1=NC1.O=C1C(F)N2CN12: Ea = 16 ± 1 kcal/mol, ΔE -51 ± 1 kcal/mol

**C=NOF**
→ C=[N+]=O.[F-]: Ea = 12 ± 1 kcal/mol, ΔE -8 ± 1 kcal/mol
→ C#N.OF: Ea = 48 ± 1 kcal/mol, ΔE -22 ± 1 kcal/mol

**C/C=C\SNC.C[SiH2]C#CF**
→ C=CC(SNC)/C(=C/F)[SiH2]C: Ea = 34 ± 1 kcal/mol, ΔE -44 ± 1 kcal/mol
→ CCC(SNC)C(F)=C=[SiH]C: Ea = 34 ± 1 kcal/mol, ΔE -21 ± 1 kcal/mol

**CC[C@]12C[C@H]1CO2**
→ C=CCC(=O)CC: Ea = 35 ± 2 kcal/mol, ΔE -34 ± 1 kcal/mol
→ C=O.CCC1=CC1: Ea = 66 ± 1 kcal/mol, ΔE +31 ± 1 kcal/mol
→ C/C=C1\CC1CO: Ea = 72 ± 1 kcal/mol, ΔE -3 ± 1 kcal/mol